Calculated relative energies of isomers, kcal/mol (gas phase, electronic energies; best shapes found; machine-learned potential)

| isomer | energy |
|---|---|
| CCC/C(C)=N\C(=O)F | 0.0 |
| CC(NC(=O)F)C1CC1 | 4.6 ± 0.6 |
| C[C@@H]1N[C@](O)(F)[C@@H]2C[C@H]12 | 16.1 ± 0.6 |
| CC(/N=C(/O)F)C1CC1 | 24.9 ± 0.6 |
| CC(OC(=N)F)C1CC1 | 26.6 ± 0.6 |

| isomer | energy |
|---|---|
| C=C1CCO/C1=C\C | 0.0 |
| C#CC(=O)C(C)CC | 16.1 ± 0.3 |
| C#C/C(=C/C)OCC | 32.9 ± 0.3 |
| C#C[C-](CC)/[O+]=C/C | 74.2 ± 2.0 |